Computed reactions, easiest found (electronic energies, gas phase; relative to the pair in contact; products in contact; ±0.6 kcal/mol)

From C#CC/C=C/CCl.C=[NH2+]

| product | barrier (kcal/mol) | reaction energy (kcal/mol) | kind |
|---|---|---|---|
| C#C/C=C\C(C[NH3+])CCl | 18.0 | -28.0 | addition |
| C=C=C/C=C/CCl.C=[NH2+] | 33.3 | -2.0 |  |
| C=[NH+]C(=C)C/C=C/CCl | 34.8 | -35.1 | addition |
| C#CCCC(Cl)C[NH+]=C | 35.5 | -17.6 |  |
| C#CCCC(CCl)[NH+]=C | 36.4 | -21.9 | addition |
| C=N.ClCC1=CC[CH+]C1 | 39.7 | 1.1 |  |
| C=[NH+]/C=C/C/C=C/CCl | 46.1 | -33.9 | addition |

From C=[NH2+].CS/C=C/CCl

| product | barrier (kcal/mol) | reaction energy (kcal/mol) | kind |
|---|---|---|---|
| C=C/C=[S+]/C.NCCl | 4.6 | -2.7 | halogen transfer |
| CS[C@H](CN)[C@H]1C[Cl+]1 | 22.2 | 17.4 |  |

From C=[NH2+].COc1ccc(/C=C/CCl)cc1

| product | barrier (kcal/mol) | reaction energy (kcal/mol) | kind |
|---|---|---|---|
| COC1=C[C@H]2C[NH2+][C@@H](CCl)C=C2C=C1 | 15.6 | -6.6 | [4+2] cycloaddition |
| CO[C@@]12C=C[C@@](/C=C/CCl)(C=C1)[NH2+]C2 | 26.0 | 17.3 | [4+2] cycloaddition |

From C=[NH2+].OB(O)/C=C/CCl

| product | barrier (kcal/mol) | reaction energy (kcal/mol) | kind |
|---|---|---|---|
| [NH3+]CC(/C=C/Cl)B(O)O | 21.4 | -18.2 | addition |
| [NH2+]=CC(CCCl)B(O)O | 27.7 | -24.7 | addition |
| C=[NH+]C(CCl)CB(O)O | 40.2 | -17.4 | addition |
| [NH3+]CC(Cl)/C=C/B(O)O | 70.3 | -15.8 | addition |

From C=C(C)/C=C/CCl.C=[NH2+]

| product | barrier (kcal/mol) | reaction energy (kcal/mol) | kind |
|---|---|---|---|
| C=[NH+]C(C=C(C)C)CCl | 14.4 | -22.3 | addition |
| C=C(/C=C/CCl)C[NH2+]C | 23.4 | -23.9 | addition |

From C=[NH2+].FC(F)(F)O/C=C/CCl

| product | barrier (kcal/mol) | reaction energy (kcal/mol) | kind |
|---|---|---|---|
| [NH3+]CC(/C=C/Cl)OC(F)(F)F | 19.8 | -25.0 | addition |
| FC(F)(F)O[C@H]1C[NH2+][C@@H](Cl)C1 | 29.2 | -38.2 |  |
| C=[NH+]C(CCl)COC(F)(F)F | 41.2 | -24.1 | addition |

From CS/C=C/CCl.C[O-]

| product | barrier (kcal/mol) | reaction energy (kcal/mol) | kind |
|---|---|---|---|
| CO.CS/[C-]=C/CCl | 2.1 | -0.4 | hydrogen transfer between molecules |
| C=C=CSC.CO.[Cl-] | 9.8 | -20.1 | loss of chloride |
| CO.[CH2-]S/C=C/CCl | 13.7 | 11.6 | hydrogen transfer between molecules |

From C=C(C)/C=C\CCl.C[O-]

| product | barrier (kcal/mol) | reaction energy (kcal/mol) | kind |
|---|---|---|---|
| C=C(C)/[C-]=C\CCl.CO | 4.7 | 2.6 | hydrogen transfer between molecules |
| C=C([CH2-])/C=C\CCl.CO | 5.0 | 1.7 | hydrogen transfer between molecules |
| CO.[CH-]=C(C)/C=C\CCl | 8.4 | 8.1 | hydrogen transfer between molecules |